Substituent effects on [R]C#N with isoprene ([4+2] cycloaddition), calculated (gas phase, no zero-point energy; relative to separate molecules; lowest routes found; ±0.6 kcal/mol)

R = dimethylamino: C=CC(=C)C.CN(C)C#N → CC1=CCN=C(N(C)C)C1

| R | barrier (kcal/mol) | reaction energy (kcal/mol) |
|---|---|---|
| dimethylamino | 31.5 | -32.3 |
| bromo | 24.7 | -36.3 |
| H | 28.5 | -24.2 |
| ethyl | 31.6 | -21.9 |
| hydroxy | 27.2 | -45.2 |
| mercapto | 25.6 | -30.1 |
| chloromethyl | 27.0 | -28.8 |
| trimethylsilyl | 31.5 | -9.4 |
| allyl | 30.4 | -22.7 |
| fluoromethyl | 26.5 | -28.5 |
| isopropyl | 31.4 | -21.0 |
| acetyl | 23.2 | -32.4 |
| amino | 28.1 | -34.1 |